Isomers by computed energy, kJ/mol (gas phase, electronic energies; best shapes found; ±2 kJ/mol)

isomer,energy
ClCCC1=CCCC1,0
C/C=C/C=C/CCCl,51
C=CC/C=C/CCCl,80
C[C@@H]1C[C@@H]1/C=C\CCl,102

isomer,energy
C=CC(=O)Cc1ccc(OC)cc1,0
COc1ccc([C@@H]2C(=O)[C@@H]2C)cc1,92
C=C1C=CC(OC)=CC1CC=C=O,137
COC1=CC=C2CC3=CC[C@@H]1[C@@H]2O3,218

isomer,energy
CC1=NCC(S)S1,0
CC1=NCCSS1,6
CC(=S)NCC=S,39
C=C1NCCSS1,45
C=CSSC(C)=N,52
CC(=N)SCC=S,70
C/C(S)=N/CC=S,93
C/C(S)=[NH+]/C=C\[S-],112
C=C(S)NCC=S,129

isomer,energy
OC1(Cl)CCCO1,0
O=C(Cl)CCCO,2
O=CC(Cl)CCO,56
OCC/C=C(/O)Cl,82